Reactions found by calculation (gas phase, no zero-point energy; reactants and products apart; closed-shell steps only; machine-learned potential)

O=NC(C1=C([NH2:1])NSC1O)=[O:2] → O=N/C(=C1/C(=[NH:1])NSC1O)[OH:2] ([1,5] hydrogen shift): broken N1–H3; formed O2–H3; Ea = 12.1 ± 2.1 kcal/mol, ΔE = 7.2 ± 2.1 kcal/mol

NC1=C(C(=O)N=O)[CH:1](O)[S:2][NH:3]1 → NC(/C(C(=O)N=O)=[C:1](/O)[SH:2])=[NH:3] (rearrangement): broken C1–H4, S2–N3; formed S2–H4; Ea = 61.1 ± 2.2 kcal/mol, ΔE = -0.8 ± 2.1 kcal/mol

NC1=C(C(N=O)=[O:1])C(O)S[NH:2]1 → NC1=[N:2]SC(O)/C1=C(\N=O)[OH:1] ([1,5] hydrogen shift): broken N2–H3; formed O1–H3; Ea = 63.6 ± 2.2 kcal/mol, ΔE = -2.1 ± 2.1 kcal/mol


CC=C=C1O[O:1][C:2](=[NH:3])S1 → CC=C=C(O[OH:1])S[C:2]#[N:3] (rearrangement): broken O1–C2, N3–H4; formed O1–H4; Ea = 66.9 ± 0.6 kcal/mol, ΔE = 7.7 ± 0.6 kcal/mol


CC[N:1]1C=C[CH2:2][N:3](S)[CH:4]1C → C/[CH:4]=[N:3]\S.CC/[N:1]=C/C=[CH2:2] (retro-[4+2] cycloaddition): broken N1–C4, C2–N3; Ea = 59.4 ± 0.7 kcal/mol, ΔE = 26.5 ± 0.7 kcal/mol

CC1N(S)C[CH:4]=C[N:3]1[CH2:2][CH3:1] → CC1N(S)C[CH2:4]C=[N:3]1.[CH2:1]=[CH2:2] (loss of ethylene): broken C1–H5, C2–N3; formed C4–H5; Ea = 60.0 ± 0.7 kcal/mol, ΔE = 19.6 ± 0.7 kcal/mol

CC[N:1]1C=[CH:2]CN(S)[CH:3]1[CH3:4] → CC/[N:1]=C/[CH2:2]CN(S)[CH:3]=[CH2:4] (rearrangement): broken N1–C3, C4–H5; formed C2–H5; Ea = 67.2 ± 0.7 kcal/mol, ΔE = 13.9 ± 0.7 kcal/mol

CC[N:1]1C=[CH:2]CN(S)C1C → CC[NH+:1]1C=[C-:2]CN(S)C1C (rearrangement): broken C2–H3; formed N1–H3; Ea = 112.9 ± 0.7 kcal/mol, ΔE = 68.5 ± 0.7 kcal/mol


ClC1=COC1[NH2:3].O=[C:1](C1=NN(S)S1)[F:2] → O=[C:1](C1=NN(S)S1)[NH:3]C1OC=C1Cl.[FH:2] (exchange): broken C1–F2, N3–H4; formed C1–N3, F2–H4; Ea = 25.3 ± 1.0 kcal/mol, ΔE = -11.9 ± 1.0 kcal/mol

F[C:2](C1=NN(S)S1)=[O:1].N[CH:3]1O[CH:4]=C1Cl → N[C:3]1=C(Cl)[C@@H:4]([O:1][C@@H:2](F)C2=NN(S)S2)O1 (addition): broken C3–H5; formed O1–C4, C2–H5; Ea = 52.5 ± 1.0 kcal/mol, ΔE = -3.4 ± 1.0 kcal/mol


C[C:1]1(C)[C@@H:2]2C[C@@:3]12S → C[C:1](C)=[CH:2]C[C:3]S (rearrangement): broken C1–C3, C2–C3; Ea = 33.7 ± 0.5 kcal/mol, ΔE = 22.6 ± 0.5 kcal/mol

C[C:1]1(C)[C@@H:2]2C[C@@:3]12[SH:4] → C[C:1](C)=[CH:2]C[CH:3]=[S:4] (rearrangement): broken C1–C3, C2–C3, S4–H5; formed C3–H5; Ea = 50.2 ± 0.5 kcal/mol, ΔE = -23.1 ± 0.5 kcal/mol

CC1(C)[C@H:1]2C[C@:2]12[SH:3] → CC1(C)[CH2:1]C[C:2]1=[S:3] (rearrangement): broken C1–C2, S3–H4; formed C1–H4; Ea = 53.1 ± 0.5 kcal/mol, ΔE = -25.2 ± 0.5 kcal/mol

C[C:1]1(C)[C@@H:2]2C[C@@:3]12[SH:4] → C[C:1](C)([C:3]1=[CH:2]C1)[SH:4] (rearrangement): broken C1–C2, C3–S4; formed C1–S4; Ea = 69.6 ± 2.1 kcal/mol, ΔE = 8.5 ± 0.5 kcal/mol


C[N:2](C)C/N=C(/F)[CH3:1] → C[NH+:2](C)C[N-]C(F)=[CH2:1] ([1,5] hydrogen shift): broken C1–H3; formed N2–H3; Ea = 36.1 ± 0.6 kcal/mol, ΔE = 35.1 ± 0.6 kcal/mol

C/C(F)=N\[CH2:1][N:2](C)C → C/C(F)=N\[CH-:1][NH+:2](C)C ([1,2] hydrogen shift): broken C1–H3; formed N2–H3; Ea = 73.6 ± 0.6 kcal/mol, ΔE = 47.4 ± 0.6 kcal/mol